Computed reactions, easiest found (gas phase, electronic energies; reactants and products apart; closed-shell steps only)

Start: C=CC(=O)OC.OC(Br)C(=S)Br

| product | reaction energy (kJ/mol) | barrier (kJ/mol) |
|---|---|---|
| COC(=O)CCS/C(Br)=C(/O)Br | -85 ± 4 | 114 ± 4 |
| CO/C(O)=C/COC(Br)C(=S)Br | 51 ± 4 | 132 ± 4 |
| COC(=O)CCOC(Br)C(=S)Br | -60 ± 4 | 210 ± 4 |


Start: O=CC(Cl)CCC(=O)O

| product | reaction energy (kJ/mol) | barrier (kJ/mol) |
|---|---|---|
| OC1=CC[C@H](Cl)[C@H](O)O1 | 65 ± 3 | 185 ± 3 |
| O=C1CC[C@H](Cl)[C@H](O)O1 | -5 ± 3 | 200 ± 3 |
| O=C(O)CC/C(Cl)=C\O | 14 ± 3 | 238 ± 3 |
| O=C1O[C@H](O)CC[C@@H]1Cl | 6 ± 3 | 270 ± 3 |
| CCC(Cl)C=O.O=C=O | -20 ± 3 | 323 ± 3 |
| O.O=C=CCC(Cl)C=O | 161 ± 3 | 330 ± 3 |


Start: BOC1COC(NC)=C1O

| product | reaction energy (kJ/mol) | barrier (kJ/mol) |
|---|---|---|
| BOC1COC([NH2+]C)=C1[O-] | 127 ± 3 | 139 ± 3 |
| CNC1=C2OBOC2CO1.[H][H] | -44 ± 3 | 157 ± 3 |
| BO[C@H]1C[C@@]1(O)C(=O)NC | -51 ± 3 | 187 ± 9 |
| CNC1=CC(OBO)CO1 | -225 ± 3 | 326 ± 9 |


Start: C/C(O)=C(\N)CO

| product | reaction energy (kJ/mol) | barrier (kJ/mol) |
|---|---|---|
| C=C(N)C(C)=O.O | -26 ± 2 | 131 ± 2 |
| CC(=O)/C(N)=C\O.[H][H] | 55 ± 2 | 237 ± 2 |
| CC(=O)C(N)CO | -52 ± 2 | 249 ± 2 |
| C/C(O)=C/N.C=O | 70 ± 2 | 326 ± 2 |
| C=C=C(N)CO.O | 119 ± 2 | 339 ± 2 |
| C/C(O)=C(\N)C=O.[H][H] | 66 ± 2 | 374 ± 2 |


Start: SCC(Cl)c1ccc(Cl)cc1

| product | reaction energy (kJ/mol) | barrier (kJ/mol) |
|---|---|---|
| ClC1=CC[C@]2(C=C1)SC[C@@H]2Cl | 121 ± 3 | 266 ± 9 |
| ClC1=C[C@H]2SC[C@H](Cl)[C@@H]2C=C1 | 87 ± 3 | 290 ± 9 |
| ClC1=C[C@H]2SC[C@@H](Cl)[C@@H]2C=C1 | 85 ± 3 | 291 ± 9 |
| ClC1=CC=C2[C@@H](C1)SC[C@H]2Cl | 63 ± 3 | 315 ± 4 |
| C=C(Cl)c1ccc(Cl)cc1.S | 85 ± 3 | 326 ± 3 |
| C=S.ClCc1ccc(Cl)cc1 | 123 ± 3 | 359 ± 3 |
| S[C@H]1[C@H](Cl)[C@@]12C=C[C@H](Cl)C=C2 | 175 ± 3 | 372 ± 3 |
| SCC(Cl)=C1C=CC(Cl)C=C1 | 114 ± 3 | 414 ± 3 |


Start: C=[N+](C)[O-].CCCl

| product | reaction energy (kJ/mol) | barrier (kJ/mol) |
|---|---|---|
| CC(Cl)CN(C)O | -92 ± 2 | 186 ± 2 |
| CCON(C)CCl | -62 ± 2 | 215 ± 2 |


Start: CC(Cl)C(N)=O.NO

| product | reaction energy (kJ/mol) | barrier (kJ/mol) |
|---|---|---|
| CC(Cl)C(=O)ON.N | 7 ± 2 | 157 ± 2 |
| C[C@H](Cl)[C@](N)(O)ON | -4 ± 2 | 158 ± 2 |


Start: C[C@H](Cl)[C@@H]1CO1

| product | reaction energy (kJ/mol) | barrier (kJ/mol) |
|---|---|---|
| C=CC1CO1.Cl | 83 ± 2 | 241 ± 2 |
| CC(Cl)CC=O | -95 ± 2 | 258 ± 9 |
| CC(=O)C(C)Cl | -114 ± 2 | 262 ± 9 |
| C/C(Cl)=C\CO | -43 ± 2 | 275 ± 2 |
| C=CC(Cl)CO | -41 ± 2 | 288 ± 2 |
| C/C=C1\CO1.Cl | 110 ± 2 | 297 ± 2 |
| ClCCC1CO1 | 4 ± 2 | 308 ± 2 |